[1,3] shift of a group: 10 computed examples (gas phase, no zero-point energy; closed-shell steps only; from a machine-learned potential, ±0.5 kcal/mol)

reaction energy in kcal/mol
O=C=C1O[C@H]([SiH3])[C@H]1O>>O=C1C(=O)[C@H]([SiH3])[C@H]1O  -36
O=CC1(CP)CC1>>PCC1=COCC1  -3
C=C1[C@H](C(=O)F)[C@H]1C>>CC1C/C1=C/C(=O)F  -2
CC1NC=CO1>>C[C@H]1O[C@@H]1C=N  13
CCC1=C(F)BSC1C>>C/C=C(/CC)C1(F)BS1  34
FC1=C2[C@H]1[C@@H]2F>>FC1(F)C2=CC21  -8
NCN(Br)C(O)=S>>NC/N=C(\O)SBr  -12
COC(=N)OC>>CNC(=O)OC  -24
C=C=C(NOC)C(F)=S>>C=C(OC)C(=N)C(F)=S  -50
CC(C)(N)C(=C=O)CBr>>C=C(C(=O)Br)C(C)(C)N  -9